Easiest reactions found, calculated (gas phase, electronic energies; products apart; ±0.8 kcal/mol)

product, barrier, reaction energy (kcal/mol)

From CC(=O)C(CO)OP(=O)(O)O
CC1(O)OP(=O)(O)OC1CO	27	1
CC(=O)C1COP(O)(O)(O)O1	31	9
C=C(O)C(CO)OP(=O)(O)O	40	15
C/C(O)=C(\CO)OP(=O)(O)O	40	13
CC(=O)C(CO)OP(=O)([O-])[OH2+]	50	27  ([1,3] hydrogen shift)
CC(=O)/C=C/O.O=P(O)(O)O	57	12
C[C@@]1(O)OC[C@@H]1OP(=O)(O)O	60	15